Lowest calculated barriers found (gas phase, electronic energies; products apart; closed-shell steps only; machine-learned potential, ±0.5 kcal/mol)

Start: C#CC#C/N=C(/N)Br
* Br.C#CC#CN=C=N, energy change 24.5 kcal/mol, barrier 40.8 kcal/mol  (loss of hydrogen bromide)

* * *

Start: C=NN(C=O)CN
* C=N.C=[NH+]/N=C\[O-], energy change 34.5 kcal/mol, barrier 46.0 kcal/mol
* C#N.NC/N=C/O, energy change 0.2 kcal/mol, barrier 53.8 kcal/mol  (loss of hydrogen cyanide)
* C=N/N=C/OCN, energy change 10.6 kcal/mol, barrier 53.8 kcal/mol  ([1,3] shift of a group)
* C/N=N/C=O.C=N, energy change 37.8 kcal/mol, barrier 62.8 kcal/mol
* C=NN1CNC1O, energy change 25.3 kcal/mol, barrier 68.2 kcal/mol
* C/N=N\C=O.C=N, energy change 45.3 kcal/mol, barrier 68.9 kcal/mol
* [CH]NN(C=O)CN, energy change 43.3 kcal/mol, barrier 86.9 kcal/mol  ([1,2] hydrogen shift)